Computed reactions, easiest found (gas phase, no zero-point energy; products apart; from a machine-learned potential, ±3 kJ/mol)

Start: C#CCCC(=O)OC(C)CBr

| product | barrier (kJ/mol) | reaction energy (kJ/mol) | kind |
|---|---|---|---|
| C#CCCC(=O)O.C/C=C\Br | 223 | 73 |  |
| C#CCCC(=O)O.C/C=C/Br | 223 | 76 |  |
| C#CCCC(=O)O.C=CCBr | 224 | 77 |  |
| Br.C#CCCC(=O)OC(=C)C | 269 | 90 | loss of hydrogen bromide |
| C#CCC=C=O.CC(O)CBr | 329 | 172 |  |
| C[C@H](CBr)O[C@@]1(O)C=C=CC1 | 364 | 246 |  |
| C[C@H](CBr)O[C@]1(O)C=C=CC1 | 374 | 243 |  |
| C=C1C[C@H]1C(=O)O[C@H](C)CBr | 382 | 16 |  |